Easiest reactions found, calculated (electronic energies, gas phase; relative to separate molecules; from a machine-learned potential)

S=C(S)C1=CCCCN1S
- S=C([S-])C1=[N+](S)CCCC1: energy change -0.04 ± 0.03 eV; barrier 1.22 ± 0.03 eV
- SC1(S)SN2CCCC=C21: energy change 0.50 ± 0.03 eV; barrier 1.52 ± 0.09 eV
- S=C(S)C1=[N+]([S-])CCCC1: energy change -0.02 ± 0.03 eV; barrier 2.20 ± 0.03 eV
- SC(S)=C1C=CCCN1S: energy change 0.21 ± 0.03 eV; barrier 2.65 ± 0.03 eV

C#CC12[CH-][S+]1O2.CCCC(=N)O
- C=C(NC(=O)CCC)C12[CH-][S+]1O2: energy change -2.06 ± 0.04 eV; barrier 1.03 ± 0.04 eV
- C#C[C@@H]1OS[C@H]1OC(=N)CCC: energy change -0.49 ± 0.04 eV; barrier 2.51 ± 0.04 eV